[R]CC#N with boron trifluoride (addition): computed barriers against R (gas phase, electronic energies; relative to separate molecules; closed-shell steps only; lowest routes found; from a machine-learned potential, ±0.03 eV)

R = chloromethyl: FB(F)F.N#CCCCl → F[B-](F)(F)[NH+]=C=CCCl

| R | barrier (eV) | reaction energy (eV) |
|---|---|---|
| formyl | 3.38 | 0.56 |
| methylsulfinyl | 3.78 | 0.64 |
| trifluoromethyl | 3.80 | 0.77 |
| chloromethyl | 3.72 | 0.65 |
| carbamoyl | 3.60 | 0.53 |